[1,3] shift of a group: 15 computed examples (electronic energies, gas phase; closed-shell steps only; machine-learned potential)

(barrier, reaction energy; kJ/mol)
- CSC1(N=S)CC1=C=C(C)Cl → CSC1=NSC(=C=C(C)Cl)C1: 26 ± 9, -258 ± 9
- O=C1COCC=NO1 → O=NC1COCC1=O: 219 ± 2, +54 ± 2
- C=C=COCOCC → C#CCOCOCC: 315 ± 2, +23 ± 1
- CC1(C)C(=N)C=C1F → CNC1=C(C)C(F)=C1: 394 ± 9, +189 ± 2
- C=CC(Cl)(CC)N=O → CC/C(Cl)=C\CN=O: 92 ± 9, -5 ± 2
- C=C(C)C(=C=O)SC → C=C(C)C(=S)C(C)=O: 308 ± 9, -25 ± 2
- S=NOC1CC1 → O=NSC1CC1: 184 ± 2, -58 ± 2
- CC1(C)C(O)=CC1F → CC1(C)C=CC1(O)F: 238 ± 2, -2 ± 2
- CO/C([SiH3])=C\C(C)Cl → C/C=C\C([SiH3])(Cl)OC: 164 ± 2, +21 ± 2
- C=C(OCl)P(C)OC1CCC1 → CP(OC1CCC1)C(=O)CCl: 111 ± 9, -202 ± 3
- CC(=S)/C(C)=N\C1CC1 → CC(=S)C1(C)CCC=N1: 210 ± 9, -112 ± 3
- C=NC(=C=NCC)CCl → C=NC(=C)/C(Cl)=N/CC: 109 ± 3, -55 ± 3
- C/C=C(\C(C)(C)O)C(C)(O)Br → C/C(O)=C(\C(C)Br)C(C)(C)O: 103 ± 3, 0 ± 3
- C#CC(C)SCOC → CC=C=CSCOC: 245 ± 3, -6 ± 2
- FN=C=C=C1CNC2(NO2)S1 → N#C/C(F)=C1/CNC2(NO2)S1: 131 ± 3, -318 ± 3